Loss of acetone: 4 computed examples (gas phase, no zero-point energy; products apart; closed-shell steps only)

barrier, reaction energy in kcal/mol
C=NCOC(C)(C)F → C=NCF.CC(C)=O: 49.2 ± 0.6, 9.5 ± 0.6
C=C(C)OC1(CC)NNCO1 → CC(C)=O.CCC1=NNCO1: 27.6 ± 0.8, -4.4 ± 0.8
C=C(C)C(C)C(C)(C)O → C=C(C)CC.CC(C)=O: 83.9 ± 0.4, 9.4 ± 0.4
CC(C)OC(N)=C=S → CC(C)=O.NC#CS: 44.9 ± 0.6, 11.1 ± 0.6